Easiest reactions found, calculated (electronic energies, gas phase; reactants and products apart)

reaction, barrier, reaction energy (kJ/mol)
O=C=CCC=O >> O=C1C=CCO1  129 ± 1  -99 ± 1
O=C=CCC=O >> O=C1CC=CO1  162 ± 1  -89 ± 1
O=C=CCC=O >> O=CC1CC1=O  208 ± 1  77 ± 1
O=C=CCC=O >> C=CC=O.[C-]#[O+]  218 ± 2  -2 ± 1
O=C=CCC=O >> O=C=C/C=C/O  285 ± 1  29 ± 1
O=C=CCC=O >> O=C/C=C/C=O  312 ± 1  -8 ± 1
CB(C)N=C=N.O=C=C=NCCl >> CB(C)NC(=N)C(=C=O)/N=C\Cl  113 ± 4  -222 ± 4
C=C/N=C([SiH2]C)\C(O)=C(/C)O >> C/C=N\C([SiH2]C)=C(/O)C(C)=O  89 ± 3  -81 ± 3
C=C/N=C([SiH2]C)\C(O)=C(/C)O >> C[SiH2]C1=N[C@H](C)[C@](C)(O)C1=O  149 ± 3  -118 ± 3
C=C/N=C([SiH2]C)\C(O)=C(/C)O >> C[SiH2]C(=C=C(C)O)/N=C\CO  267 ± 3  81 ± 3
O=C=CC[SiH3].P >> O/C(P)=C\C[SiH3]  148 ± 2  -80 ± 2
O=C=CC[SiH3].P >> O/C(P)=C/C[SiH3]  154 ± 2  -75 ± 2
O=C=CC[SiH3].P >> O=CC(P)C[SiH3]  157 ± 2  -106 ± 2
O=C=CC[SiH3].P >> O=C(P)CC[SiH3]  188 ± 2  -116 ± 2
O=C=CC[SiH3].P >> CC=C=O.[SiH3]P  289 ± 2  -29 ± 2